Calculated reactions (electronic energies, gas phase; relative to separate molecules; from a machine-learned potential)

reactant: F.O=C(F)CC1CO1
product: OC(F)(F)CC1CO1
barrier: 158 ± 2 kJ/mol

reactant: F.O=C(F)CC1CO1
product: O=C(F)CC(F)CO
barrier: 182 ± 3 kJ/mol

reactant: F.O=C(F)CC1CO1
product: O=C(F)CC(O)CF
barrier: 188 ± 2 kJ/mol

reactant: F.O=C(F)CC1CO1
product: COC(F)CC(=O)F
barrier: 274 ± 2 kJ/mol

reactant: F.O=C(F)CC1CO1
product: O=C(F)CCOCF
barrier: 296 ± 2 kJ/mol

reactant: CC1=C[C@H]2[C@@H]1CN2C
product: CC1=CCN(C)C=C1
barrier: 146 ± 9 kJ/mol

reactant: CC1=C[C@H]2[C@@H]1CN2C
product: C=NC[C@H]1C=C[C@@H]1C
barrier: 171 ± 2 kJ/mol

reactant: CC1=C[C@H]2[C@@H]1CN2C
product: C=NC.CC1=CC=C1
barrier: 254 ± 3 kJ/mol

reactant: CC1=C[C@H]2[C@@H]1CN2C
product: C=C1C=CC1CNC
barrier: 291 ± 2 kJ/mol

reactant: CC(=O)C1(N)CC1=S
product: C=C1SC1(N)C(C)=O
barrier: 46 ± 2 kJ/mol

reactant: CC(=O)C1(N)CC1=S
product: C=C([S-])C(=[NH2+])C(C)=O
barrier: 48 ± 2 kJ/mol

reactant: CC(=O)C1(N)CC1=S
product: C/C([O-])=C(/N)CC#[S+]
barrier: 86 ± 9 kJ/mol

reactant: CC(=O)C1(N)CC1=S
product: C=C=O.NC1=C(S)C1
barrier: 268 ± 2 kJ/mol

reactant: CC(=O)CCC(=O)F.c1c[nH]cn1
product: C[C@](O)(CCC(=O)F)[C@H]1C=NC=N1
barrier: 173 ± 4 kJ/mol

reactant: CC(=O)CCC(=O)F.c1c[nH]cn1
product: CC(O)(CCC(=O)F)n1ccnc1
barrier: 221 ± 4 kJ/mol

reactant: CC(=O)CCC(=O)F.c1c[nH]cn1
product: CC(=O)CC[C@](O)(F)[C@@H]1C=NC=N1
barrier: 227 ± 4 kJ/mol

reactant: CC(=O)CCC(=O)F.c1c[nH]cn1
product: CC(=O)C[C@H](C(=O)F)[C@H]1N=CCN1
barrier: 256 ± 4 kJ/mol

reactant: CC(=O)CCC(=O)F.c1c[nH]cn1
product: C.O=C(F)CCC(=O)n1ccnc1
barrier: 340 ± 4 kJ/mol

reactant: CC(=O)CCC(=O)F.c1c[nH]cn1
product: CC(=O)CC[C@](O)(F)[C@H]1N=C=CN1
barrier: 398 ± 4 kJ/mol

reactant: CC(=O)CCC(=O)F.c1c[nH]cn1
product: C[C]O.O=C(F)CCn1ccnc1
barrier: 500 ± 9 kJ/mol

reactant: CN1C(=O)NOC2=NC21
product: CN1C(=O)NC1N=C=O
barrier: 101 ± 9 kJ/mol

reactant: CN1C(=O)NOC2=NC21
product: C[n+]1[c-]c(=N)o[nH]c1=O
barrier: 150 ± 3 kJ/mol

reactant: CN1C(=O)NOC2=NC21
product: CN1C(O)=NOC2=NC21
barrier: 185 ± 3 kJ/mol

reactant: CN1C(=O)NOC2=NC21
product: C=NC(=O)NOC1=CN1
barrier: 295 ± 3 kJ/mol

reactant: CCSC(=S)C(C)(O)OC
product: CCSC(=S)C(C)=O.CO
barrier: 192 ± 3 kJ/mol

reactant: CCSC(=S)C(C)(O)OC
product: C=O.CCS/C(S)=C(\C)O
barrier: 203 ± 3 kJ/mol

reactant: CCSC(=S)C(C)(O)OC
product: CCS[C@]1(S)O[C@]1(C)OC
barrier: 214 ± 3 kJ/mol

reactant: CCSC(=S)C(C)(O)OC
product: C=C.COC(C)(O)C(=S)S
barrier: 216 ± 3 kJ/mol

reactant: CCSC(=S)C(C)(O)OC
product: C=C(OC)C(=S)SCC.O
barrier: 317 ± 3 kJ/mol

reactant: CCSC(=S)C(C)(O)OC
product: C.CCSC(=S)C(=O)OC
barrier: 360 ± 3 kJ/mol